Calculated reactions (gas phase, electronic energies; reactants and products apart; closed-shell steps only)

reactant: CPC(N)[CH:1]1N[NH:2]1
product: CPC(N)/[CH:1]=[NH+]/[NH-:2]
bonds: broken C1-N2
barrier: 45.6 ± 0.5 kcal/mol
reaction energy: +9.0 ± 0.5 kcal/mol

reactant: C[PH:1][CH:2](C1NN1)[NH2:3]
product: C[PH2:1].N1NC1[CH:2]=[NH:3]
bonds: broken P1-C2, N3-H4; formed P1-H4
barrier: 62.7 ± 2.1 kcal/mol
reaction energy: +23.8 ± 0.5 kcal/mol

reactant: CPC(N)[CH:1]1N[NH:2]1
product: CPC(N)[C:1]N[NH2:2]
bonds: broken C1-N2, C1-H3; formed N2-H3
barrier: 79.0 ± 0.5 kcal/mol
reaction energy: +20.7 ± 0.5 kcal/mol

reactant: C[PH:1][CH:2](C1NN1)[NH2:3]
product: C[PH:1](=[CH:2]C1NN1)[NH2:3]
bonds: broken C2-N3; formed P1-N3
barrier: 80.1 ± 0.5 kcal/mol
reaction energy: +11.5 ± 0.5 kcal/mol


reactant: C/[N:2]=N/C=[CH2:1].C[Si](N)(O)[CH:3]=[O:4]
product: C[Si@@](N)(O)[C@H:3]1[CH2:1]C=N[N:2](C)[O:4]1
bonds: formed C1-C3, N2-O4
barrier: 23.1 ± 0.8 kcal/mol
reaction energy: -6.0 ± 0.8 kcal/mol

reactant: C/[N:2]=N/C=[CH2:1].C[Si](N)(O)[CH:3]=O
product: C[Si](N)(O)[C:3](=O)[CH2:1]/C=N\[NH:2]C
bonds: broken C3-H4; formed C1-C3, N2-H4
barrier: 28.6 ± 0.8 kcal/mol
reaction energy: -30.5 ± 0.8 kcal/mol

reactant: C/N=N/[CH:2]=[CH2:1].C[Si](N)(O)[CH:3]=O
product: C/N=N/[CH2:2][CH2:1][C:3](=O)[Si](C)(N)O
bonds: broken C3-H4; formed C1-C3, C2-H4
barrier: 33.3 ± 0.8 kcal/mol
reaction energy: -29.4 ± 0.8 kcal/mol

reactant: C=C/[N:1]=[N:2]/C.N[Si:4](O)(C=O)[CH3:3]
product: C=C[N:1]([N:2](C)[CH3:3])[Si:4](N)(O)C=O
bonds: broken C3-Si4; formed N1-Si4, N2-C3
barrier: 44.1 ± 0.8 kcal/mol
reaction energy: -21.7 ± 0.8 kcal/mol

reactant: C/N=N/[CH:2]=[CH2:1].C[Si](O)(C=O)[NH2:3]
product: C/N=N/[CH2:2][CH2:1][NH:3][Si](C)(O)C=O
bonds: broken N3-H4; formed C1-N3, C2-H4
barrier: 52.4 ± 0.8 kcal/mol
reaction energy: -14.1 ± 0.8 kcal/mol


reactant: O=C=NS[CH:3]=[NH:2].O[NH:1]CCS
product: O=C=NS[CH:3]([N:1](O)CCS)[NH2:2]
bonds: broken N1-H4; formed N1-C3, H4-N2
barrier: 41.7 ± 0.8 kcal/mol
reaction energy: -16.7 ± 0.8 kcal/mol

reactant: O=C=NS[CH:3]=[NH:2].ONCC[SH:1]
product: O=C=NS[CH2:3][NH:2][S:1]CCNO
bonds: broken S1-H4; formed S1-N2, H4-C3
barrier: 64.7 ± 2.1 kcal/mol
reaction energy: -5.1 ± 0.8 kcal/mol


reactant: C1N[C:2](=[CH2:1])C[CH:3]=C1[CH3:4]
product: C1N[C@@:2]2([CH3:1])C[C@H:3]2C1=[CH2:4]
bonds: broken C4-H5; formed C1-H5, C2-C3
barrier: 69.6 ± 0.6 kcal/mol
reaction energy: +14.1 ± 0.6 kcal/mol

reactant: C=C1[CH2:1]C=C(C)C[NH:2]1
product: C=C1[CH-:1]C=C(C)C[NH2+:2]1
bonds: broken C1-H3; formed N2-H3
barrier: 72.3 ± 0.6 kcal/mol
reaction energy: +44.9 ± 0.6 kcal/mol